Calculated start, saddle point and product (gas phase, electronic energies; ±0.5 kcal/mol)

N=C(O)NC([SiH3])=S → NC(=O)NC([SiH3])=S ([1,3] hydrogen shift)

13
reactant, positions in Å
N 0.18 1.35 2.20
C 0.83 0.61 1.42
O 2.12 0.27 1.66
N 0.45 -0.02 0.23
C -0.75 0.01 -0.41
Si -0.90 -0.99 -2.00
S -2.11 0.81 0.06
H -0.77 1.49 1.86
H 2.35 0.71 2.48
H 1.18 -0.56 -0.20
H 0.43 -1.58 -2.31
H -1.88 -2.07 -1.78
H -1.32 -0.10 -3.09

13
transition state, 33.6 kcal/mol above the reactant
N 0.34 1.26 2.17
C 0.97 0.50 1.33
O 2.17 0.32 1.73
N 0.55 -0.10 0.16
C -0.68 -0.04 -0.43
Si -0.91 -1.01 -2.04
S -1.98 0.78 0.12
H -0.62 1.54 2.06
H 1.59 1.09 2.62
H 1.27 -0.65 -0.29
H 0.38 -1.64 -2.39
H -1.93 -2.05 -1.81
H -1.33 -0.07 -3.09

13
product, -16.1 kcal/mol relative to the reactant
N 0.45 1.18 2.09
C 1.22 0.40 1.33
O 2.37 0.10 1.54
N 0.61 -0.13 0.15
C -0.62 -0.03 -0.39
Si -0.93 -0.98 -2.00
S -1.92 0.82 0.18
H -0.51 1.37 1.83
H 0.86 1.55 2.92
H 1.29 -0.70 -0.35
H 0.34 -1.61 -2.42
H -1.94 -2.01 -1.73
H -1.39 -0.03 -3.02

Bond lengths, start to saddle to product (Å; atoms in order): O3–H9 0.96, 1.31, 2.51; N1–H9 2.29, 1.34, 1.00